Calculated relative energies of isomers, kJ/mol (electronic energies, gas phase; best shapes found; machine-learned potential, ±2 kJ/mol)

NC1=CCNCS1 < NC(=S)C1CNC1 < C=NC/C=C(/N)S < N=C(S)C1CNC1 < C=[NH+]C/C=C(/N)[S-]
0, 24, 71, 86, 122

C/C=N\N=C(/C)Cl < C[C@H]1N=N[C@@]1(C)Cl < C[C@@]1(Cl)NN2C[C@@H]21
0, 48, 130

C=C(/N=C1\CC=CO1)C1CC1 < c1coc(N2CC2C2CC2)c1 < C1=CO/C(=N\CC=C2CC2)C1 < C=[N+]([CH-]C1CC1)c1ccco1
0, 35, 56, 141

CCCC1=C(Cl)CCO1 < CCCC(Cl)=C=COC < C#CC(Cl)(CCC)OC
0, 139, 147